Addition, calculated barrier (gas phase, no zero-point energy; relative to separate molecules; from a machine-learned potential, ±0.8 kcal/mol)

barrier in kcal/mol
CC1=CNCO1.O/C=N\C1CS1>>C[C@]1([C@H](O)N[C@@H]2CS2)C=NCO1  31.8
C/C=C1/CC1=N.C=C(S)N(C)O>>C=C(S)N(C)O[C@H](C)[C@@H]1CC1=N  47.0
CNCCC=O.O=c1[nH]cc(O)o1>>CNC/C=C\OC1(O)CNC(=O)O1  38.4
Cc1n[nH]oc1=O.S=C(Br)C1CO1>>CC1=NNOC1(O)S/C(Br)=C1\CO1  39.1
C#CC=N.CNC1=CCC1>>C#CC(N)N(C)C1=CCC1  43.7
C/C=C/CBr.CC1(O)NC1=O>>C=C[C@H](CBr)[C@@]1(O)N[C@@]1(C)O  34.6